[R]COC(=O)C[Si](C)(C)C: calculated barriers against R (gas phase, electronic energies; closed-shell steps only; lowest routes found; from a machine-learned potential, ±0.8 kcal/mol)

R = formyl: C[Si](C)(C)CC(=O)OCC=O → C[Si](C)(C)C=C=O.O=CCO

barrier, kcal/mol
C[Si](C)(C)CC(=O)OCC=O → C[Si](C)(C)C=C=O.O=CCO: 75
C[Si](C)(C)CC(=O)OCO → C[Si](C)(C)C=C=O.OCO: 74
COC(=O)C[Si](C)(C)C → CO.C[Si](C)(C)C=C=O: 74
C[Si](C)(C)CC(=O)OCCCl → C[Si](C)(C)C=C=O.OCCCl: 73
C[Si](C)(C)CC(=O)OCCF → C[Si](C)(C)C=C=O.OCCF: 75